Computed reactions and their energies (electronic energies, gas phase; reactants and products apart; closed-shell steps only)

{
 "reactant": "CC(=O)/C=C/C#N",
 "reactions_ev": [
  {
   "product": "CC1=CC(C#N)O1",
   "reaction_energy": 1.25,
   "error": 0.02,
   "type": "ring closure (ring of 4)"
  },
  {
   "product": "C=C(O)/C=C/C#N",
   "reaction_energy": 0.32,
   "error": 0.02,
   "type": "[1,3] hydrogen shift"
  },
  {
   "product": "CC(O)=C=CC#N",
   "reaction_energy": 1.1,
   "error": 0.02,
   "type": "[1,3] hydrogen shift"
  },
  {
   "product": "N#CC1CC(=O)C1",
   "reaction_energy": 0.22,
   "error": 0.02
  },
  {
   "product": "N=C=CC1CC1=O",
   "reaction_energy": 2.26,
   "error": 0.02
  },
  {
   "product": "CC(=O)C=C=C=N",
   "reaction_energy": 1.63,
   "error": 0.02
  },
  {
   "product": "CC(=O)C1=CC1=N",
   "reaction_energy": 2.21,
   "error": 0.02
  }
 ]
}


{
 "reactant": "Br.N#C/C=C\\[N+](=O)[O-]",
 "reactions_ev": [
  {
   "product": "N#CC(Br)/C=[N+](/[O-])O",
   "reaction_energy": -0.27,
   "error": 0.03,
   "type": "addition"
  },
  {
   "product": "N#C/C=C\\N(O)OBr",
   "reaction_energy": 0.88,
   "error": 0.03,
   "type": "addition"
  },
  {
   "product": "N=C(Br)/C=C\\[N+](=O)[O-]",
   "reaction_energy": -0.23,
   "error": 0.03,
   "type": "addition"
  },
  {
   "product": "N=C=CC(Br)[N+](=O)[O-]",
   "reaction_energy": 0.14,
   "error": 0.03,
   "type": "addition"
  },
  {
   "product": "N#CCC(Br)[N+](=O)[O-]",
   "reaction_energy": -0.86,
   "error": 0.02,
   "type": "addition"
  }
 ]
}


{
 "reactant": "C=CC=C.Cc1ccc(/C=C\\C#N)cc1",
 "reactions_ev": [
  {
   "product": "Cc1ccc(/C=C\\C2=NCC=CC2)cc1",
   "reaction_energy": -0.81,
   "error": 0.05,
   "type": "[4+2] cycloaddition"
  },
  {
   "product": "CC1=CC=C(/C=C\\C#N)[C@@H]2CC=CC[C@H]12",
   "reaction_energy": -0.56,
   "error": 0.05,
   "type": "[4+2] cycloaddition"
  }
 ]
}


{
 "reactant": "C=CO[C@@H](C)[C@@H](C)N",
 "reactions_ev": [
  {
   "product": "C=CC(C)N.CC=O",
   "reaction_energy": 0.41,
   "error": 0.02,
   "type": "loss of acetaldehyde"
  },
  {
   "product": "C[C@@H]1O[C@@H](C)N[C@@H]1C",
   "reaction_energy": -0.69,
   "error": 0.02
  },
  {
   "product": "C[C@@H]1N[C@H](C)[C@H](C)O1",
   "reaction_energy": -0.73,
   "error": 0.02
  },
  {
   "product": "C/C=C(/C)N.C=CO",
   "reaction_energy": 0.5,
   "error": 0.02
  },
  {
   "product": "C=CO[C-](C)C(C)[NH3+]",
   "reaction_energy": 2.95,
   "error": 0.02,
   "type": "[1,3] hydrogen shift"
  },
  {
   "product": "C=COC(C)C=C.N",
   "reaction_energy": 0.78,
   "error": 0.02,
   "type": "loss of ammonia"
  }
 ]
}


{
 "reactant": "N#C/C=C\\Cl.NN",
 "reactions_ev": [
  {
   "product": "Cl.N#C/C=C\\NN",
   "reaction_energy": -0.6,
   "error": 0.02
  },
  {
   "product": "N#CCC(Cl)NN",
   "reaction_energy": -1.21,
   "error": 0.02,
   "type": "addition"
  },
  {
   "product": "N=C(/C=C\\Cl)NN",
   "reaction_energy": -0.71,
   "error": 0.02,
   "type": "addition"
  }
 ]
}


{
 "reactant": "N#C/C=C/c1ccccc1.O=CO",
 "reactions_ev": [
  {
   "product": "N#CC(Cc1ccccc1)OC=O",
   "reaction_energy": -0.32,
   "error": 0.04,
   "type": "addition"
  },
  {
   "product": "N#C[C@@H]1C=C2C=CC=C[C@@H]2O[C@@H]1O",
   "reaction_energy": 1.0,
   "error": 0.04,
   "type": "[4+2] cycloaddition"
  },
  {
   "product": "N#C[C@@H]1C=C2C=CC=C[C@@H]2[C@H](O)O1",
   "reaction_energy": 1.08,
   "error": 0.04,
   "type": "[4+2] cycloaddition"
  },
  {
   "product": "N#C/C=C/C1=C[C@@H]2C=C[C@H]1O[C@H]2O",
   "reaction_energy": 1.5,
   "error": 0.04,
   "type": "[4+2] cycloaddition"
  }
 ]
}


{
 "reactant": "C=CC=C.N#C/C=C\\CO",
 "reactions_ev": [
  {
   "product": "N#C[C@@H]1CC=CC[C@@H]1CO",
   "reaction_energy": -1.96,
   "error": 0.03,
   "type": "[4+2] cycloaddition"
  },
  {
   "product": "C=C[C@@H]1CN=C=C[C@@H]1CO",
   "reaction_energy": 0.88,
   "error": 0.03,
   "type": "[4+2] cycloaddition"
  },
  {
   "product": "C=C[C@@H]1CN=C=C[C@H]1CO",
   "reaction_energy": 0.9,
   "error": 0.03,
   "type": "[4+2] cycloaddition"
  }
 ]
}


{
 "reactant": "C=C/N=N/[C@@]1(N)C[C@@H]1NC=C",
 "reactions_ev": [
  {
   "product": "C=C/N=N/C(=N)C(C)NC=C",
   "reaction_energy": -0.49,
   "error": 0.03
  },
  {
   "product": "C=C/N=C/C(C)(N)/N=N/C=C",
   "reaction_energy": -0.38,
   "error": 0.03
  },
  {
   "product": "C=C=N/N=C(\\N)C(C)NC=C",
   "reaction_energy": -0.57,
   "error": 0.03
  },
  {
   "product": "C=C[N-]N/C(N)=C\\C=[NH+]\\C=C",
   "reaction_energy": -0.16,
   "error": 0.03
  }
 ]
}


{
 "reactant": "CC1(F)C(=N)NCC1=O",
 "reactions_ev": [
  {
   "product": "CC1(F)C(=O)CN=C1N",
   "reaction_energy": -0.17,
   "error": 0.03,
   "type": "[1,3] hydrogen shift"
  },
  {
   "product": "C=C1C(=N)NCC1=O.F",
   "reaction_energy": 0.38,
   "error": 0.03,
   "type": "loss of hydrogen fluoride"
  },
  {
   "product": "CC(F)(C#N)C(=O)CN",
   "reaction_energy": 0.4,
   "error": 0.03
  },
  {
   "product": "CC1(F)C([O-])=C[NH+]=C1N",
   "reaction_energy": 1.22,
   "error": 0.03,
   "type": "[1,4] hydrogen shift"
  },
  {
   "product": "C/C(F)=C(/O)CN=C=N",
   "reaction_energy": 1.14,
   "error": 0.03
  },
  {
   "product": "C/C(F)=C(/O)CNC#N",
   "reaction_energy": 0.79,
   "error": 0.03
  },
  {
   "product": "C[C@@]1(F)C(=N)N2C[C@]21O",
   "reaction_energy": 1.96,
   "error": 0.03
  },
  {
   "product": "CC(F)C(=O)CNC#N",
   "reaction_energy": 0.43,
   "error": 0.03
  }
 ]
}


{
 "reactant": "CC1=C[C@@H](C)[C@@](C)(P)C1",
 "reactions_ev": [
  {
   "product": "CC/C=C(/C)CC(C)=P",
   "reaction_energy": 0.65,
   "error": 0.03
  },
  {
   "product": "CC(=P)C(C)C=C(C)C",
   "reaction_energy": 0.62,
   "error": 0.03
  }
 ]
}


{
 "reactant": "CNC.N#C/C=C/C(N)=O",
 "reactions_ev": [
  {
   "product": "CN(C)C(CC#N)C(N)=O",
   "reaction_energy": -0.98,
   "error": 0.03,
   "type": "addition"
  }
 ]
}


{
 "reactant": "C[C@@]1(CF)C[C@H]2CC2=N1",
 "reactions_ev": [
  {
   "product": "[C-]#[N+]C(C)(CF)CC=C",
   "reaction_energy": -1.19,
   "error": 0.03
  },
  {
   "product": "C=C1C=NC(C)(CF)C1",
   "reaction_energy": -2.14,
   "error": 0.03
  }
 ]
}